Calculated barriers for different R in [R]c1cccc(C)c1 ([1,5] hydrogen shift) (electronic energies, gas phase; closed-shell steps only; lowest routes found)

R = tert-butyl: Cc1cccc(C(C)(C)C)c1 → C=C1C=CCC(C(C)(C)C)=C1

barrier, kJ/mol
Cc1cccc(C(N)=O)c1 → C=C1C=CCC(C(N)=O)=C1: 406 ± 3
Cc1cccc(CCl)c1 → C=C1C=CCC(CCl)=C1: 409 ± 3
Cc1cccc(C)c1 → C=C1C=CCC(C)=C1: 409 ± 1
Cc1cccc(C(C)(C)C)c1 → C=C1C=CCC(C(C)(C)C)=C1: 412 ± 2
Cc1cccc(C#N)c1 → C=C1C=CCC(C#N)=C1: 413 ± 3
Cc1ccccc1 → C=C1C=CCC=C1: 413 ± 1
Cc1cccc(Br)c1 → C=C1C=CCC(Br)=C1: 415 ± 3
CC(=O)Cc1cccc(C)c1 → C=C1C=CCC(CC(C)=O)=C1: 415 ± 2
Cc1cccc(N)c1 → C=C1C=CCC(N)=C1: 416 ± 2
Cc1cccc(Cl)c1 → C=C1C=CCC(Cl)=C1: 416 ± 2
Cc1cccc(OC(F)(F)F)c1 → C=C1C=CCC(OC(F)(F)F)=C1: 417 ± 4
Cc1cccc(F)c1 → C=C1C=CCC(F)=C1: 423 ± 2